Isomers, calculated energies in kcal/mol (gas phase, no zero-point energy; best shapes found; machine-learned potential, ±0.5 kcal/mol)

isomer,energy
CN1C[C@@](C)(CF)[Si@H]1O,0.0
C=C(CF)[SiH](O)N(C)C,4.6
CN(C)[Si@@H]1O[C@@]1(C)CF,30.8

---

isomer,energy
C/C(F)=C(\Cl)C(C)O,0.0
C[C@@H](F)[C@@]1(Cl)O[C@@H]1C,8.3
C[C@@H]1O[C@]1(Cl)[C@@H](C)F,9.1

---

isomer,energy
NCC1=CCCC1CO,0.0
C[C@@]12CCC[C@@H]1CON2,17.7
C[C@@H]1[C@@H]2CC[C@H]1NOC2,21.9
CC1=CCCC1CON,33.6

---

isomer,energy
C/N=C(/C)C#N,0.0
C=C(C#N)NC,5.6
C=C1[C]NCN1,38.9
[CH-]=C(C#N)[NH2+]C,64.4
CNC1=C=NC1,80.9

---

isomer,energy
O=C1CCSC1Cl,0.0
C[C@@H]1S[C@H](Cl)C1=O,12.9
CC1=C(O)C(Cl)S1,25.0
C/C=[S+]/C=C(/[O-])Cl,34.7
CC1[S+]2[C-](Cl)C12O,78.3

---

isomer,energy
CCC1=CCC[C@@H]1[C@H](C)O,0.0
CC[C@@H]1C=CC[C@H]1[C@H](C)O,3.4
C=C1[C@H](C)O[C@H](C)[C@H]1CC,6.8
C=C1[C@H](CC)CCO[C@H]1C,8.7
C=C(/C(=C/C)CC)C(C)O,18.9
C=C[C@@H](CC)C(=C)[C@H](C)O,22.7